Substitution at carbon, calculated barrier (gas phase, electronic energies; relative to the pair in contact)

(barrier; kcal/mol)
ClCc1ccccc1.[C-]#N → N#CCc1ccccc1.[Cl-]: 13.2 ± 0.7
C=CCCCl.[F-] → C=CCCF.[Cl-]: 6.8 ± 0.4
CCCl.C[O-] → CCOC.[Cl-]: 4.5 ± 0.4
ClCCCl.[N-]=[N+]=[N-] → [Cl-].[N-]=[N+]=NCCCl: 18.7 ± 0.5
C#CCCCl.[CH2-]C#N → C#CCCCC#N.[Cl-]: 12.2 ± 0.6
CCl.[C-]#N → CC#N.[Cl-]: 9.6 ± 0.3
CC(=O)[O-].ClCc1cccs1 → CC(=O)OCc1cccs1.[Cl-]: 14.1 ± 0.8
CSCCl.[CH2-]C#N → C[S-].N#CCCCl: 31.9 ± 0.5
C=C[O-].ClCCCl → O=CCCCCl.[Cl-]: 19.3 ± 0.5
C=CCCCl.[CH2-]C#N → C=CCCCC#N.[Cl-]: 10.2 ± 0.6
FCCl.[F-] → FCF.[Cl-]: 4.9 ± 0.3
CP(C)CCl.[OH-] → CP(C)CO.[Cl-]: 10.4 ± 0.5
CC(C)CCl.[Br-] → CC(C)CBr.[Cl-]: 20.4 ± 0.4
FCCl.[Br-] → ClCBr.[F-]: 41.0 ± 0.3
COCCCl.O=N[O-] → COCCON=O.[Cl-]: 18.2 ± 0.6